Calculated reaction energies (electronic energies, gas phase; products apart; closed-shell steps only; from a machine-learned potential, ±0.6 kcal/mol)

**CO/C(O)=C(\NN=C=O)OC**
1. COC(C)(NN=C=O)C(=O)O; ΔE = -39.1 kcal/mol
**C[C@@]1(F)C[C@H](S)C=C1N**
1. C[C@@]1(F)C[C@H]([S-])CC1=[NH2+]; ΔE = 35.4 kcal/mol
2. C[C@@]1(F)C[C@H](S)CC1=N; ΔE = 3.6 kcal/mol
3. C=C1CC(S)C=C1N.F; ΔE = 14.6 kcal/mol
4. CC1=CC(S)C=C1N.F; ΔE = 14.2 kcal/mol
5. CC1=C(N)[C@@H](F)[C@@H](S)C1; ΔE = 5.0 kcal/mol
6. C[C@@]1(F)C[C@@H]2S[C@@H]2[C@H]1N; ΔE = 8.3 kcal/mol
7. CC(C)(F)/C(N)=C\C=S; ΔE = 10.6 kcal/mol
8. C.NC1=C(F)CC(S)=C1; ΔE = 26.8 kcal/mol
**C=NN(C=S)CC=O**
1. C=N[N+](/C=C\[O-])=C/S; ΔE = 29.7 kcal/mol
2. C#N.O=CC/N=C/S; ΔE = -2.6 kcal/mol
3. C=N[N+]1=CSC(O)[CH-]1; ΔE = 32.9 kcal/mol
4. C=COS/C=N/N=C; ΔE = 30.1 kcal/mol
**C#C[C@@H](C)C[C@@H](C)C[C@@H](C)O**
1. C=C(C)CC(C)O.C=C=CC; ΔE = 20.8 kcal/mol
2. C.C#C[C@@H](C)C[C@@H](C)CC=O; ΔE = 11.1 kcal/mol
3. C=C1C[C@H]1C[C@@H](C)C[C@@H](C)O; ΔE = 6.7 kcal/mol
4. C#C.C=CC[C@@H](C)C[C@@H](C)O; ΔE = 29.1 kcal/mol
**CCN(C)C(=C=O)OC(=O)F**
1. C/N=C(\C=O)OC(=O)F.C=C; ΔE = 9.3 kcal/mol
2. C/N=C(/C=O)OC(=O)F.C=C; ΔE = 3.9 kcal/mol
3. C/C=N\C.O=C(F)OC#CO; ΔE = 54.4 kcal/mol
4. C=NCC.O=C(F)OC#CO; ΔE = 54.9 kcal/mol
5. C=C.CNC(=C=O)OC(=O)F; ΔE = 23.2 kcal/mol
**C[C@@]1(S)CCO[C@H]1CN**
1. CC1=CCOC1CN.S; ΔE = 17.1 kcal/mol
2. CCOC(CN)C(C)=S; ΔE = 12.4 kcal/mol
3. C[C@@]1([S-])CCO[C@H]1C[NH3+]; ΔE = 39.2 kcal/mol
4. C=C[C@@](C)(S)[C@@H](O)CN; ΔE = 8.0 kcal/mol
5. C.NCC1OCCC1=S; ΔE = 14.9 kcal/mol
6. CC(S)(CC=O)CCN; ΔE = 0.3 kcal/mol